Isomers, calculated energies in kJ/mol (electronic energies, gas phase; best shapes found; from a machine-learned potential, ±1.4 kJ/mol)

isomer,energy
C/C=C\C(=O)C(C)O,0
CC[C@@H]1O[C@H](C)C1=O,42
C/C=C\C(O)=C(\C)O,44
C=C/C=C(\O)C(C)O,44
C/C=C\[C@@]1(O)O[C@@H]1C,91
CC=C=C(O)C(C)O,109

isomer,energy
C1=CNC[SiH2]C1,0
C=[SiH]CCC=N,115
[C]1CC[SiH2]CN1,149
C1=[NH+]C[SiH-]CC1,171
C1=C[NH2+]C[SiH-]C1,219